Computed reactions, easiest found (electronic energies, gas phase; products apart, ions in contact; closed-shell steps only)

product, barrier, reaction energy (kcal/mol)

Start: O=C1[C@H](CCO)N2C[C@@H]12
O=C=CC/N=C/CCO	27.2 ± 0.6	-12.9 ± 0.6
C=CN1CC1C=O.C=O	65.2 ± 0.8	24.4 ± 0.6  (loss of formaldehyde)
C=C[C@H]1C(=O)[C@@H]2CN12.O	70.9 ± 0.6	15.6 ± 0.6  (loss of water)
O=CC1CN1/C=C/CO	77.6 ± 0.6	4.9 ± 0.6


Start: NCOCN/C=N/S
NCOCN/C=[NH+]/[S-]	50.4 ± 0.6	4.3 ± 0.6  ([1,2] hydrogen shift)
C=N.OCN/C=N/S	55.4 ± 0.6	14.7 ± 0.6
N=CN(S)COCN	65.2 ± 0.6	1.0 ± 0.6  ([1,3] shift of a group)


Start: C[BH2-]OC(=[OH+])CC(=O)O
CBOC(O)CC(=O)O	17.5 ± 0.6	-28.5 ± 0.6  ([1,3] hydrogen shift)
BOC(C)(O)CC(=O)O	36.2 ± 0.6	-16.8 ± 0.6  ([1,3] shift of a group)
C[BH2-]O/C(O)=C\C(O)=[OH+]	71.2 ± 0.6	4.5 ± 0.6
C[BH2-]OC(C)=[OH+].O=C=O	71.2 ± 0.6	-11.2 ± 0.6  (loss of carbon dioxide)


Start: CC(C)(C)CC#CN
C=C(C)C.C=C=CN	62.3 ± 0.6	24.0 ± 0.6
CC(C)(C)/C=C\[C]N	67.6 ± 0.6	17.5 ± 0.6  ([1,2] hydrogen shift)
CC(C)(C)CC=C=N	75.1 ± 0.6	-10.4 ± 0.6


Start: C[C@H]1CNN(O)[C@H]1C
C[C@H]1CN=N[C@H]1C.O	28.2 ± 0.6	-25.1 ± 0.6  (loss of water)
C[C@@H](CN)[C@H](C)N=O	41.5 ± 0.6	1.7 ± 0.6
CCC(C)CNN=O	88.8 ± 0.6	-5.4 ± 0.6


Start: C=NNC(Cl)CO
C=N/N=C/CO.Cl	35.4 ± 0.5	12.3 ± 0.5  (loss of hydrogen chloride)
CNNC(Cl)C=O	49.2 ± 0.6	3.6 ± 0.5
C=NNC(O)CCl	51.6 ± 0.5	-2.4 ± 0.5
C/N=[NH+]\C=C/[O-].Cl	56.4 ± 0.7	15.7 ± 0.5  (loss of hydrogen chloride)
C/N=N/C(Cl)CO	69.2 ± 0.5	2.2 ± 0.5  ([1,3] hydrogen shift)


Start: C=C=C(C=O)C(C)=O
C#C/C(=C\O)C(C)=O	38.3 ± 0.4	2.0 ± 0.3  ([1,5] hydrogen shift)
C#C/C(C=O)=C(/C)O	40.0 ± 0.4	3.7 ± 0.3  ([1,5] hydrogen shift)


Start: Cl[C@H]1NN[C@H]1Br
Br.ClC1C=NN1	33.9 ± 0.4	14.2 ± 0.4  (loss of hydrogen bromide)
BrC1C=NN1.Cl	35.8 ± 0.5	12.2 ± 0.4  (loss of hydrogen chloride)
ClC1=[NH+]NC1.[Br-]	66.3 ± 0.5	21.1 ± 0.4  (loss of bromide)